Isomers by computed energy, kJ/mol (gas phase, electronic energies; best shapes found; from a machine-learned potential, ±3 kJ/mol)

isomer,energy
C=C1CCCC(C)=C1[SiH2]C,0
CCC1(C#C[SiH2]C)CCC1,127
C#C/C([SiH2]C)=C(\C)CCC,135
C=C=C([SiH2]C)C1(C)CCC1,154
C=C1[C@@H](C2(C)CCC2)[Si@@H]1C,194
C=C/C(=[SiH]/C)C1(C)CCC1,200

---

isomer,energy
O=CC(O)(Br)CO,0
O=C[C@@H](O)[C@@H](O)Br,4
O/C=C(/O)C(O)Br,49
O[C@@H]1[C@H](O)O[C@H]1Br,61